Isomers, calculated energies in kcal/mol (gas phase, electronic energies; best shapes found; ±0.6 kcal/mol)

isomer,energy
C=C1COC(CC)N1,0.0
C/C=C\N=C(/C)CO,2.0
C=C(CO)/N=C/CC,7.5
CCC=[N+]=C(C)C[O-],56.2

---

isomer,energy
C[n+]1[c-]n2c(c1)CCCC2,0.0
C=CCc1c[n+](C)[c-]n1C,20.6
C=C/C=C1/CN(C)[C]N1C,32.4

---

isomer,energy
BCC(C)C1CNNC1,0.0
BCC(C)CCNN=C,8.1
BCC(C)[C-]1CN[NH2+]C1,71.5

---

isomer,energy
COC(=O)C(S)=C=C=O,0.0
COC(=[SH+])C(=O)C#C[O-],40.5
COC1(S)OC1=C=C=O,45.3

---

isomer,energy
C=C(C)N(CF)C(=O)Cl,0.0
C/C(CC(=O)Cl)=N\CF,2.2
C=C1COC(Cl)N1CF,13.8

---

isomer,energy
C=C(C)N=C=N,0.0
CC1(C#N)CN1,4.4
C=C1CN=C1N,11.2
C=C1CNC1=N,11.5
CC1CN1C#N,11.9
C=NC(C)=C=N,23.4
CC1(C=N)C=N1,28.4
CC12CN1C2=N,37.5